Computed reactant, transition state and product (electronic energies, gas phase; from a machine-learned potential, ±3 kJ/mol)

[SiH3]/C=N/PC1=C[SiH2]CC1Cl → N#C[SiH3].P=C1C[SiH2]CC1Cl

Start (Å)
Si 3.618 1.463 -0.594
C 1.828 0.950 -0.838
N 1.503 0.270 -1.868
P -0.111 -0.194 -2.270
C -0.993 -0.305 -0.679
C -1.494 0.795 -0.077
Si -2.209 0.351 1.582
C -2.141 -1.489 1.205
C -1.103 -1.609 0.084
Cl 0.526 -1.978 0.783
H 3.685 2.935 -0.491
H 4.423 0.986 -1.728
H 4.107 0.890 0.676
H 1.080 1.223 -0.077
H 0.186 -1.565 -2.407
H -1.435 1.759 -0.567
H -1.373 0.792 2.715
H -3.583 0.848 1.796
H -1.908 -2.155 2.032
H -3.114 -1.781 0.802
H -1.300 -2.446 -0.581

Saddle point (Å), 113 kJ/mol above the start
Si 2.986 1.646 -0.057
C 1.607 0.846 -1.006
N 1.425 0.170 -1.994
P -0.309 -0.386 -2.566
C -0.988 -0.492 -0.977
C -0.938 0.753 -0.260
Si -1.556 0.393 1.476
C -1.844 -1.436 1.132
C -0.955 -1.696 -0.086
Cl 0.759 -1.985 0.541
H 2.624 3.064 0.096
H 4.265 1.507 -0.772
H 3.026 0.981 1.252
H 0.315 0.986 -0.218
H 0.078 -1.733 -2.752
H -1.250 1.642 -0.803
H -0.553 0.670 2.523
H -2.796 1.123 1.810
H -1.633 -2.129 1.943
H -2.885 -1.567 0.826
H -1.186 -2.619 -0.610

Product (Å), -25 kJ/mol from the start
Si 3.370 0.065 -0.951
C 2.467 -1.322 -1.781
N 1.893 -2.175 -2.318
P -0.833 0.635 -2.209
C -0.743 0.443 -0.543
C -0.944 1.588 0.421
Si -2.061 0.812 1.740
C -1.875 -0.963 1.114
C -0.665 -0.876 0.178
Cl 0.838 -0.885 1.209
H 2.445 1.202 -0.861
H 4.522 0.386 -1.805
H 3.817 -0.399 0.368
H 0.012 1.855 0.879
H -0.653 -0.730 -2.546
H -1.344 2.473 -0.069
H -1.568 1.025 3.113
H -3.457 1.283 1.656
H -1.737 -1.725 1.878
H -2.747 -1.232 0.516
H -0.544 -1.720 -0.493

Bond lengths, start to saddle to product (Å; atoms in order): C2–H14 1.10, 1.52, 4.82; N3–P4 1.73, 1.91, 3.92; C6–H14 2.61, 1.27, 1.09


O=C=C=C(Br)SN1NS1 → N1=NS1.O=C=CC(=S)Br

Start (Å)
O 1.315 -0.036 -3.018
C 0.760 0.154 -2.020
C 0.243 0.210 -0.823
C -0.675 0.941 -0.203
Br -1.594 2.433 -1.000
S -1.229 0.797 1.417
N -0.542 -0.611 2.168
N 0.757 -1.108 1.781
S -0.604 -2.169 1.358
H 1.004 -0.661 0.883

Saddle point (Å), 42 kJ/mol above the start
O 1.531 0.280 -2.728
C 0.909 0.316 -1.758
C 0.283 0.230 -0.605
C -0.766 0.968 -0.142
Br -1.502 2.410 -1.165
S -1.494 0.709 1.335
N -0.272 -0.755 2.229
N 0.706 -1.229 1.485
S -0.708 -2.325 1.449
H 0.750 -0.654 0.443

Product (Å), -144 kJ/mol from the start
O 0.731 0.260 -3.150
C 0.297 0.229 -2.086
C -0.181 0.129 -0.844
C -0.883 1.200 -0.212
Br -1.058 2.748 -1.356
S -1.488 1.190 1.283
N 0.323 -1.172 2.986
N 1.393 -1.237 2.523
S 0.323 -2.592 1.721
H -0.021 -0.807 -0.321

Changing bonds at start, saddle and product (Å; atoms numbered as listed): S6–N7 1.74, 2.11, 3.43; N8–H10 1.03, 1.19, 3.21; C3–H10 2.06, 1.45, 1.08